Computed reactions and their energies (gas phase, no zero-point energy; reactants and products apart; closed-shell steps only; ±0.6 kcal/mol)

reactant: N#Cc1c[cH:1]c([CH2:2][C:3]#[CH:4])s1
product: N#CC1=C[CH:1]2C(=[CH:2][CH:3]=[CH:4]2)S1
bonds: broken C2–H5; formed C1–C4, C3–H5
reaction energy: -7.8 kcal/mol

reactant: N#Cc1ccc([CH2:1][C:2]#[CH:3])s1
product: N#Cc1ccc([CH:1]2[CH:2]=[CH:3]2)s1
bonds: broken C1–H4; formed C1–C3, C2–H4
reaction energy: 16.8 kcal/mol

reactant: C#CCc1c[cH:1][c:2](C#N)[s:3]1
product: C#CCC(C=[C:1]=[CH:2]C#N)=[S:3]
bonds: broken C1–H4, C2–S3; formed C2–H4
reaction energy: 46.7 kcal/mol

---

reactant: C1C[C@H]2[C@@H:1](C1)[NH:2]2.NC[C:3](N)=C=[S:4]
product: NC[C@:3]1(N)[C][S:4][C@@H:1]2CCC[C@@H]2[NH:2]1
bonds: broken C1–N2; formed C1–S4, N2–C3
reaction energy: -9.3 kcal/mol

---

reactant: C[C:1]1([BH:2]O)CC[CH2:3]1
product: C[C:1]1=[CH:3]CC1.O[BH2:2]
bonds: broken C1–B2, C3–H4; formed B2–H4
reaction energy: 33.2 kcal/mol

reactant: O[BH:3][C:2]1([CH3:1])CCC1
product: C1C[C:2](=[CH2:1])C1.O[BH2:3]
bonds: broken C1–H4, C2–B3; formed B3–H4
reaction energy: 34.0 kcal/mol

reactant: C[C:1]1(BO)[CH2:2][CH2:3][CH2:4]1
product: C/[C:1](BO)=[CH:2]/[CH:3]=[CH2:4].[H:5][H:6]
bonds: broken C1–C4, C2–H5, C3–H6; formed H5–H6
reaction energy: 23.4 kcal/mol

---

reactant: C=C1O[C:1](=[O:2])[CH:3]([OH:4])[S:5]S1
product: C=C1O[C:1]([OH:2])([CH:3]=[O:4])[S:5]S1
bonds: broken C3–S5, O4–H6; formed C1–S5, O2–H6
reaction energy: 9.8 kcal/mol

reactant: C=C1OC(=O)[CH:1]([OH:2])[S:3]S1
product: C=C(OC(=O)[CH:1]=[O:2])S[SH:3]
bonds: broken C1–S3, O2–H4; formed S3–H4
reaction energy: 11.1 kcal/mol

reactant: O=C1OC(=[CH2:1])[S:4][S:3][CH:2]1O
product: O=C(OC([CH3:1])=[S:4])[C:2](O)=[S:3]
bonds: broken C2–H5, S3–S4; formed C1–H5
reaction energy: -1.4 kcal/mol

reactant: O=C1OC(=[CH2:1])[S:3][S:2]C1O
product: O=C1OC(=[S:3])[CH2:1][S:2]C1O
bonds: broken S2–S3; formed C1–S2
reaction energy: -2.9 kcal/mol

reactant: O=[C:3]1[O:2]C(=[CH2:1])SS[CH:4]1O
product: O=[C:3]=[C:4](O)SSC([CH3:1])=[O:2]
bonds: broken O2–C3, C4–H5; formed C1–H5
reaction energy: 5.9 kcal/mol